Computed reactions, easiest found (gas phase, no zero-point energy; reactants and products apart; ±0.03 eV)

reaction, barrier, reaction energy (eV)
CCCO[C@H](C)[C@@H](O)F>>CCCOC(C)C=O.F  2.05  0.49
FN1CC1.[C-]#[N+]C(=O)OCl>>O=C(/N=C(\F)N1CC1)OCl  0.76  -3.50
C=NOC(C)O.N=C1CON1>>C=NO[C@H](C)O[C@@]1(N)CON1  1.29  -0.53
C=NOC(C)O.N=C1CON1>>C=NOC(C)OCONC=N  2.63  -0.90
CC[C@](C)(O)[C@](C)([SiH3])Cl>>C=C([SiH3])C(C)(O)CC.Cl  2.03  0.79
CC[C@](C)(O)[C@](C)([SiH3])Cl>>CC[C@](C)(O)[C@@H](C)[SiH2]Cl  2.05  -1.55
CC[C@](C)(O)[C@](C)([SiH3])Cl>>CCC(C)([SiH3])C(C)=O.Cl  2.38  0.23
CC[C@](C)(O)[C@](C)([SiH3])Cl>>C=C(CC)C(C)([SiH3])Cl.O  3.00  0.71
CC[C@](C)(O)[C@](C)([SiH3])Cl>>CCC(C)(O)C(C)=[SiH2].Cl  3.06  1.61
CC[C@](C)(O)[C@](C)([SiH3])Cl>>CC([SiH3])Cl.CCC(C)=O  3.73  0.45